Loss of fluoromethane: 4 computed examples (electronic energies, gas phase; products apart; closed-shell steps only; ±0.6 kcal/mol)

(reaction energy; kcal/mol)
CSC(F)(CP(N)CS)SN>>CF.NSC(=S)CP(N)CS  11
CN(C(F)=S)C12CN1C2>>CF.S=C=NC12CN1C2  17
CO[Si@@H](N)N(C)[C@H](C)F>>C/C=N\[SiH](N)OC.CF  26
CC(CF)CCl>>C=CCCl.CF  29